Isomers by computed energy, kJ/mol (gas phase, no zero-point energy; best shapes found)

CC(=O)C1=C(C)OCC=N1  0
CC(=O)C1=NC=COC1C  4 ± 3
C=CN=C(C(C)=O)C(C)=O  34 ± 3

O=C1CCC=C[SiH2]C1  0
C=C1CC/C(=C/[SiH3])O1  85 ± 2
C=C1CC/C(=C\[SiH3])O1  85 ± 2
[SiH3]CC1=CCC=CO1  86 ± 2
C#CCCC(=O)C[SiH3]  154 ± 2
C#CCC/C(O)=C/[SiH3]  193 ± 2
OC1(C[SiH3])C=C=CC1  345 ± 9